Calculated reactions, lowest barriers found (gas phase, no zero-point energy; reactants and products apart; closed-shell steps only; from a machine-learned potential)

Reactant: N=CC[C@@H]1CN[C@H]1O
Product: N=CCC(C=O)CN
Reaction energy: -47 ± 2 kJ/mol
Barrier: 165 ± 2 kJ/mol

Reactant: N=CC[C@@H]1CN[C@H]1O
Product: N=CCC1C=NC1.O
Reaction energy: 70 ± 2 kJ/mol
Barrier: 248 ± 2 kJ/mol

Reactant: N=CC[C@@H]1CN[C@H]1O
Product: N=CCCCNC=O
Reaction energy: -104 ± 2 kJ/mol
Barrier: 253 ± 2 kJ/mol

Reactant: N=CC[C@@H]1CN[C@H]1O
Product: C=CCC=N.N=CO
Reaction energy: 24 ± 2 kJ/mol
Barrier: 284 ± 3 kJ/mol

Reactant: N=CC[C@@H]1CN[C@H]1O
Product: C#N.C[C@@H]1CN[C@H]1O
Reaction energy: 37 ± 2 kJ/mol
Barrier: 462 ± 9 kJ/mol

Reactant: C=CSN=O.C=NC(F)Br
Product: F/C=N/CCC=S.O=NBr
Reaction energy: -46 ± 3 kJ/mol
Barrier: 112 ± 3 kJ/mol

Reactant: C=CSN=O.C=NC(F)Br
Product: O=NSCCC/N=C(\F)Br
Reaction energy: -127 ± 3 kJ/mol
Barrier: 130 ± 3 kJ/mol

Reactant: C=CSN=O.C=NC(F)Br
Product: CC(C/N=C(/F)Br)SN=O
Reaction energy: -135 ± 3 kJ/mol
Barrier: 130 ± 3 kJ/mol

Reactant: C=CSN=O.C=NC(F)Br
Product: C=CSN(O)C/N=C(/F)Br
Reaction energy: -72 ± 3 kJ/mol
Barrier: 153 ± 3 kJ/mol

Reactant: CCN(C(C)=O)C(=S)Cl
Product: CC(=O)Cl.CCN=C=S
Reaction energy: 21 ± 3 kJ/mol
Barrier: 147 ± 3 kJ/mol

Reactant: CCN(C(C)=O)C(=S)Cl
Product: C=C.CC(=O)/N=C(/S)Cl
Reaction energy: 120 ± 3 kJ/mol
Barrier: 212 ± 3 kJ/mol

Reactant: CCN(C(C)=O)C(=S)Cl
Product: C/C(O)=N\C(=S)Cl.C=C
Reaction energy: 120 ± 3 kJ/mol
Barrier: 238 ± 3 kJ/mol

Reactant: CCN(C(C)=O)C(=S)Cl
Product: C=C=O.CC/N=C(\S)Cl
Reaction energy: 159 ± 3 kJ/mol
Barrier: 245 ± 3 kJ/mol

Reactant: CCN(C(C)=O)C(=S)Cl
Product: C=C(O)N(CC)C(=S)Cl
Reaction energy: 70 ± 3 kJ/mol
Barrier: 293 ± 3 kJ/mol

Reactant: CCN(C(C)=O)C(=S)Cl
Product: C=C.CC(=O)NC(=S)Cl
Reaction energy: 90 ± 3 kJ/mol
Barrier: 314 ± 3 kJ/mol

Reactant: C[C@@H](O)[C@](C)(S)C(C)(C)C
Product: CC(=S)C(C)O.CC(C)C
Reaction energy: 51 ± 3 kJ/mol
Barrier: 280 ± 3 kJ/mol